Substituent effects on [R]c1ccccn1 with ozone (addition), computed (electronic energies, gas phase; relative to separate molecules; lowest routes found)

R = 2-oxopropyl: CC(=O)Cc1ccccn1.O=[O+][O-] → CC(=O)Cc1cc(OOO)ccn1

| R | barrier (eV) | reaction energy (eV) |
|---|---|---|
| methoxymethyl | 1.45 ± 0.10 | -2.01 ± 0.04 |
| 4-fluorophenyl | 1.45 ± 0.10 | -2.02 ± 0.05 |
| cyclobutyl | 1.48 ± 0.10 | -2.01 ± 0.04 |
| 2-oxopropyl | 1.48 ± 0.10 | -2.00 ± 0.04 |
| hydroxy | 1.50 ± 0.09 | -2.00 ± 0.03 |
| carbamoyl | 1.50 ± 0.09 | -2.00 ± 0.04 |
| trifluoromethoxy | 1.54 ± 0.10 | -1.99 ± 0.04 |